Computed activation energies (electronic energies, gas phase; machine-learned potential, ±0.6 kcal/mol)

**C=C(C)OC#CCC1[BH2-][NH2+]1**

| product | barrier (kcal/mol) |
|---|---|
| C#CC.O=C=CCC1[BH2-][NH2+]1 | 46.3 |
| [BH3-]/[NH+]=C/CC#COC(=C)C | 47.6 |

**C=N[C@]1(P)C[C@]1(O)S**

| product | barrier (kcal/mol) |
|---|---|
| C/N=C(/P)CC(O)=S | 23.2 |
| OC1(S)CCN=C1P | 43.9 |
| C=NC1(P)CC1=S.O | 45.7 |
| C=NC(C)(P)C(O)=S | 56.7 |